Calculated reactions, lowest barriers found (gas phase, no zero-point energy; relative to separate molecules; products apart, ions in contact; closed-shell steps only; machine-learned potential)

CC(=O)/[O+]=C(C)\C=C/CCl
→ CC(=[OH+])OC(C)=C=CCCl: barrier 29 ± 1 kcal/mol   reaction energy 17 ± 1 kcal/mol  ([1,5] hydrogen shift)
→ C=C1OC(CCCl)C(C)=[O+]1: barrier 54 ± 1 kcal/mol   reaction energy 5 ± 1 kcal/mol
→ C=C(O)/C=C\CCl.CC#[O+]: barrier 67 ± 1 kcal/mol   reaction energy 27 ± 1 kcal/mol

* * *

CBCOCC.OCC(F)CBr
→ CB(Br)CC(F)CO.CCOC: barrier 68 ± 1 kcal/mol   reaction energy -35 ± 1 kcal/mol

* * *

COCC1C=CC=N/C1=[O+]\C
→ COC1=NCC=CC1/C=[O+]/C: barrier 34 ± 1 kcal/mol   reaction energy 13 ± 1 kcal/mol  ([1,5] hydrogen shift)
→ C=O.C[O+](C)c1ccccn1: barrier 61 ± 1 kcal/mol   reaction energy 11 ± 1 kcal/mol  (loss of formaldehyde)
→ C=[O+]CC1CC=CC(OC)=N1: barrier 67 ± 1 kcal/mol   reaction energy 23 ± 1 kcal/mol

* * *

C=C(F)C(N)O.CC12CN1C2=O
→ C=C(F)[C@@H](N)O[C@]1(C)CN=C1O: barrier 16 ± 1 kcal/mol   reaction energy -32 ± 1 kcal/mol

* * *

CCO[C@@]1(C)N[C@@H]1N
→ CCOC(N)C(C)=N: barrier 39 ± 1 kcal/mol   reaction energy -17 ± 1 kcal/mol
→ CCOC(C)(N)C=N: barrier 42 ± 1 kcal/mol   reaction energy -14 ± 1 kcal/mol
→ CC1=NC1N.CCO: barrier 62 ± 1 kcal/mol   reaction energy 21 ± 1 kcal/mol  (loss of ethanol)
→ CC(=N)[C]N.CCO: barrier 83 ± 1 kcal/mol   reaction energy 32 ± 1 kcal/mol  (loss of ethanol)

* * *

C=CC(CC#N)N=C=O
→ C=C=NC/C=C/N=C=O: barrier 51 ± 1 kcal/mol   reaction energy 28 ± 1 kcal/mol  ([3,3] sigmatropic shift)
→ C=C=NC(=O)/N=C/C=C: barrier 54 ± 1 kcal/mol   reaction energy 34 ± 1 kcal/mol  ([3,3] sigmatropic shift)
→ N#CCC1=NC(=O)CC1: barrier 64 ± 1 kcal/mol   reaction energy -12 ± 1 kcal/mol
→ C=C/C=C/C#N.N=C=O: barrier 66 ± 1 kcal/mol   reaction energy 11 ± 1 kcal/mol  (loss of isocyanic acid)
→ C=C=CCC#N.N#CO: barrier 75 ± 1 kcal/mol   reaction energy 53 ± 1 kcal/mol
→ C#C.N#CC/C=N/C=O: barrier 87 ± 1 kcal/mol   reaction energy 57 ± 1 kcal/mol  (loss of acetylene)

* * *

NC(O)C=S
→ NC(=O)CS: barrier 30 ± 1 kcal/mol   reaction energy -26 ± 1 kcal/mol
→ N[C@@H]1S[C@H]1O: barrier 34 ± 1 kcal/mol   reaction energy 1 ± 1 kcal/mol
→ N.O=CC=S: barrier 41 ± 1 kcal/mol   reaction energy 13 ± 1 kcal/mol  (loss of ammonia)
→ N=CC=S.O: barrier 59 ± 1 kcal/mol   reaction energy 13 ± 1 kcal/mol  (loss of water)
→ N/C(O)=C\S: barrier 67 ± 1 kcal/mol   reaction energy -7 ± 1 kcal/mol  ([1,3] hydrogen shift)
→ NC=C=S.O: barrier 69 ± 1 kcal/mol   reaction energy 22 ± 1 kcal/mol  (loss of water)

* * *

O=C1CCCCC(=S)O1
→ O=C(O)CCCC=C=S: barrier 55 ± 1 kcal/mol   reaction energy 10 ± 1 kcal/mol
→ O=C1CCCC=C(S)O1: barrier 57 ± 1 kcal/mol   reaction energy 7 ± 1 kcal/mol  ([1,3] hydrogen shift)
→ O=C1CCCC1.O=C=S: barrier 68 ± 1 kcal/mol   reaction energy -13 ± 1 kcal/mol
→ OC1=CCCCC(=S)O1: barrier 73 ± 1 kcal/mol   reaction energy 19 ± 1 kcal/mol  ([1,3] hydrogen shift)
→ O=C=O.S=C1CCCC1: barrier 74 ± 1 kcal/mol   reaction energy -16 ± 1 kcal/mol  (loss of carbon dioxide)

* * *

C#C/C=C\F.O=NC1=NNN1
→ C#C[C@@H]1ON=C2NNN2[C@@H]1F: barrier 21 ± 2 kcal/mol   reaction energy -31 ± 2 kcal/mol  ([4+2] cycloaddition)
→ C#CCC(F)N1NN=C1N=O: barrier 59 ± 2 kcal/mol   reaction energy -22 ± 2 kcal/mol  (addition)

* * *

N=C(CO)CO.O=C1CPC1=O
→ CPC(=O)C(=O)OCC(=N)CO: barrier 60 ± 1 kcal/mol   reaction energy -31 ± 1 kcal/mol

* * *

N=C=C(Cl)SC(S)=C=S
→ N=C(SC#CS)C(=S)Cl: barrier 21 ± 1 kcal/mol   reaction energy -2 ± 1 kcal/mol  ([3,3] sigmatropic shift)
→ [S-]C1=C(S)SC(Cl)=C=[NH+]1: barrier 28 ± 1 kcal/mol   reaction energy 1 ± 1 kcal/mol  (ring closure (ring of 6))
→ NC1=C(Cl)SC(=S)C1=S: barrier 31 ± 1 kcal/mol   reaction energy -50 ± 1 kcal/mol
→ N#C[C@@]1(Cl)S[C@@]1(S)C=S: barrier 38 ± 1 kcal/mol   reaction energy -21 ± 1 kcal/mol
→ N=C1C(=S)[C@@]2(S)S[C@@]12Cl: barrier 39 ± 1 kcal/mol   reaction energy -10 ± 1 kcal/mol
→ N#CC(=S)Cl.S=C=CS: barrier 43 ± 1 kcal/mol   reaction energy 1 ± 1 kcal/mol
→ N=C=C(Cl)SC1SC1=S: barrier 46 ± 1 kcal/mol   reaction energy -3 ± 1 kcal/mol

* * *

C/N=C(\C)COCS
→ CNC1(C)COCS1: barrier 26 ± 1 kcal/mol   reaction energy -14 ± 1 kcal/mol
→ C/N=C(\C)CO.C=S: barrier 41 ± 1 kcal/mol   reaction energy 15 ± 1 kcal/mol
→ C=C(C)NC.O=CS: barrier 50 ± 1 kcal/mol   reaction energy 0 ± 1 kcal/mol
→ CN/C(C)=C/OCS: barrier 65 ± 1 kcal/mol   reaction energy 5 ± 1 kcal/mol  ([1,3] hydrogen shift)
→ CC1COCSN1C: barrier 75 ± 1 kcal/mol   reaction energy -1 ± 1 kcal/mol
→ C.C/N=C1/COCS1: barrier 81 ± 1 kcal/mol   reaction energy -2 ± 1 kcal/mol  (loss of methane)